Calculated reactions, lowest barriers found (electronic energies, gas phase; products apart)

From CC(S)C(C)(C)C(=O)O
→ CC1SC(O)(O)C1(C)C: Ea = 180 ± 3 kJ/mol, energy change +75 ± 3 kJ/mol
→ CC(C)=C(O)O.CC=S: Ea = 204 ± 3 kJ/mol, energy change +201 ± 3 kJ/mol
→ C=CC(C)(C)C(=O)O.S: Ea = 284 ± 3 kJ/mol, energy change +95 ± 3 kJ/mol
→ CC(C)C(C)S.O=C=O: Ea = 319 ± 3 kJ/mol, energy change -18 ± 3 kJ/mol
→ CC(C)C(=O)O.CC=S: Ea = 334 ± 3 kJ/mol, energy change +91 ± 3 kJ/mol
→ CC(C(=O)O)C(C)(C)S: Ea = 371 ± 3 kJ/mol, energy change +1 ± 3 kJ/mol
→ C.CC(C)(C=S)C(=O)O: Ea = 376 ± 9 kJ/mol, energy change +86 ± 3 kJ/mol

From C[BH2-][OH+]CF
→ CBOCF.[H][H]: Ea = 95 ± 2 kJ/mol, energy change -84 ± 1 kJ/mol
→ BOCF.C: Ea = 117 ± 1 kJ/mol, energy change -97 ± 1 kJ/mol
→ C=[O+][BH2-]C.F: Ea = 196 ± 2 kJ/mol, energy change +50 ± 2 kJ/mol
→ CBO.CF: Ea = 256 ± 2 kJ/mol, energy change -154 ± 1 kJ/mol

From CN(O)C1=C(O)C1
→ C=C([O-])C#[N+]C.O: Ea = 49 ± 2 kJ/mol, energy change -154 ± 2 kJ/mol
→ C=C([C]O)N(C)O: Ea = 100 ± 2 kJ/mol, energy change +27 ± 2 kJ/mol
→ CC(=C=O)N(C)O: Ea = 245 ± 2 kJ/mol, energy change -165 ± 2 kJ/mol